Calculated reaction path (electronic energies, gas phase; from a machine-learned potential, ±0.7 kcal/mol)

CC(Br)/N=C(\N)CN=C=O → Br.C=C/N=C(\N)CN=C=O (loss of hydrogen bromide)

Reactant (Å):
C 0.53 -0.26 -2.95
C 0.89 -0.29 -1.49
Br 2.71 0.57 -1.31
N -0.10 0.37 -0.71
C -0.02 0.29 0.57
N 0.97 -0.29 1.30
C -1.13 0.95 1.35
N -1.33 0.34 2.65
C -2.09 -0.50 3.06
O -2.78 -1.29 3.58
H -0.44 -0.75 -3.07
H 1.27 -0.78 -3.56
H 0.44 0.77 -3.29
H 1.09 -1.30 -1.13
H 1.87 -0.42 0.88
H 0.92 -0.21 2.30
H -0.86 1.99 1.51
H -2.03 0.92 0.75

Transition state (Å), 31.5 kcal/mol above it:
C 0.26 -0.52 -2.83
C -0.21 -0.68 -1.54
Br 3.12 -0.26 -1.61
N -0.62 0.32 -0.75
C -0.20 0.47 0.47
N 0.95 -0.04 0.93
C -1.05 1.26 1.43
N -1.84 0.38 2.25
C -1.60 -0.35 3.18
O -1.51 -1.09 4.08
H 0.32 -1.40 -3.46
H 1.51 -0.44 -2.35
H 0.12 0.43 -3.31
H -0.15 -1.67 -1.08
H 1.67 -0.34 0.27
H 1.27 0.22 1.85
H -0.43 1.91 2.05
H -1.72 1.88 0.84

Product (Å), at 19.2 kcal/mol:
C 0.34 -0.19 -3.04
C 0.07 -0.60 -1.80
Br 3.58 0.31 -1.21
N -0.61 0.20 -0.87
C -0.33 0.08 0.37
N 0.66 -0.66 0.93
C -1.19 0.88 1.33
N -1.01 0.46 2.71
C -1.80 0.11 3.55
O -2.46 -0.24 4.44
H 0.81 -0.87 -3.74
H 2.34 0.21 -1.91
H 0.07 0.80 -3.37
H 0.33 -1.61 -1.49
H 1.45 -0.92 0.37
H 0.81 -0.57 1.92
H -0.91 1.92 1.24
H -2.23 0.77 1.01

Changing bonds at start, saddle and product (Å; atoms numbered as listed): C1–H12 1.09, 1.34, 2.33; C2–Br3 2.02, 3.35, 3.67; Br3–H12 2.99, 1.78, 1.43